Lowest calculated barriers found (electronic energies, gas phase; products apart; closed-shell steps only)

product, barrier, reaction energy (kcal/mol)

C=CC(=O)N/C(N)=C(/C)O
C=CC(=O)NC(N)C(C)=O	36.4 ± 0.7	-7.5 ± 0.7
C=C[C@@]1(O)N[C@]1(N)C(C)=O	39.8 ± 0.7	25.2 ± 0.7
C[C@@H]1C(=O)NC(=N)[C@@]1(C)O	47.4 ± 0.7	-27.7 ± 0.7
C=C[C@@]1(O)NC(=N)[C@@]1(C)O	65.1 ± 0.8	19.6 ± 0.7
C=CC=O.CC(=O)C(=N)N	70.0 ± 2.1	17.0 ± 0.7

* * *

CC(C)=C(C)CNC=O
CC(C)=C(C)C/N=C/O	48.0 ± 0.7	12.4 ± 0.6
C=C(C)C(C)(C)OC=N	49.7 ± 0.7	14.9 ± 0.6
C=C1CNC(O)C1(C)C	60.1 ± 0.6	8.0 ± 0.6
C=C(C)C1(C)CNCO1	65.1 ± 0.6	16.6 ± 0.6

* * *

C=N[C@@H](C)[Si@](N)(S)CO
C/C=[N+](\C)[Si](N)([S-])CO	31.7 ± 0.6	-16.6 ± 0.6
C[C@@H]1NCN[Si@@]1(S)CO	49.0 ± 0.6	-2.6 ± 0.6
C=NC(C)[Si](N)=S.CO	51.2 ± 0.6	14.9 ± 0.6
C=[N+](CC)[Si](N)([S-])CO	51.2 ± 0.6	-12.8 ± 0.6

* * *

CC(C)ON(C)C(=O)Cl
C/N=C(\O)Cl.CC(C)=O	55.6 ± 0.6	-14.6 ± 0.6
C=NC(=O)Cl.CC(C)O	67.6 ± 0.6	-9.4 ± 0.6
CC1CC(=O)N(C)O1.Cl	71.5 ± 0.6	0.9 ± 0.6

* * *

C=CC(C)(/C=C/F)NC
C=C/C(C)=C\CF.C=N	47.1 ± 0.6	11.8 ± 0.6
CN[C@@]1(C)[C@@H]2[C@H]1C[C@@H]2F	52.9 ± 0.7	5.1 ± 0.6
C=C/C(C)=C/CF.C=N	56.9 ± 0.7	11.4 ± 0.6
C[C@@H]1N(C)[C@@]1(C)/C=C/F	73.4 ± 0.6	4.4 ± 0.6
C#CF.C/C=C(/C)NC	79.6 ± 0.6	47.2 ± 0.6
C=C/C(C)=N\C.C=CF	80.8 ± 0.7	13.0 ± 0.6

* * *

C#CC(C)(C#CCN)CS
C=C=C(C)C#CCN.C=S	42.2 ± 0.7	21.3 ± 0.7
C#CC(C)=C=CCN.C=S	43.4 ± 0.7	23.1 ± 0.7
C#CC(C)(C#C)CS.C=N	72.2 ± 0.7	23.9 ± 0.7

* * *

O=C=C=C=C=NCO
C=O.N#CC=C=C=O	19.8 ± 2.1	-16.2 ± 2.1
N#CC(=C=C=O)CO	40.6 ± 2.1	-38.6 ± 2.1
C=O.N=C=C=C=C=O	50.5 ± 2.1	17.1 ± 2.1
O=C=C=C1N=C1CO	54.7 ± 2.1	-2.6 ± 2.1

* * *

C=C(O)C(Cl)CNN
CC(=O)C(Cl)CNN	61.5 ± 0.6	-9.7 ± 0.6
C=C(O)C(Cl)C=N.N	66.8 ± 0.6	-10.7 ± 0.6
C[C@@]1(O)[C@@H](Cl)CN1N	71.1 ± 0.6	-0.5 ± 0.6

* * *

CO[C@@H]1N[C@H](C)N[SiH2]1
C/C=N/C(OC)[SiH2]N	52.9 ± 0.6	0.2 ± 0.6
C/C=N/[SiH2]C(N)OC	58.2 ± 0.6	8.1 ± 0.6
C/C=N\C(OC)[SiH2]N	64.9 ± 0.6	4.0 ± 0.6

* * *

C=C(Br)COC(C)CS
C=C(C)Br.CC(=O)CS	47.3 ± 0.6	-2.0 ± 0.6
C[C@@H]1CSC[C@H](Br)CO1	58.6 ± 0.6	-19.0 ± 0.6
C/C=C\S.C=C(Br)CO	68.1 ± 0.6	15.8 ± 0.6
Br.C=C=COC(C)CS	71.5 ± 0.6	29.7 ± 0.7
Br.C#CCOC(C)CS	71.9 ± 0.7	34.0 ± 0.7
C[C@@H]1OC[C@@](C)(Br)[C@@H]1S	87.0 ± 0.6	-21.0 ± 0.6
C=C(Br)COCC.C=S	88.9 ± 0.6	28.5 ± 0.6
C=C(Br)COC(S)CC	91.1 ± 0.6	-1.9 ± 0.6

* * *

CC1COC=C1C#N
CC(C)=C(C#N)C=O	61.9 ± 0.6	-1.1 ± 0.6
C[C@@H]1[C@@H]2OC[C@]12C#N	94.0 ± 0.6	36.2 ± 0.6

* * *

N#CC/C(F)=C1/CNC1S
N#CC/C(F)=C(\C=S)CN	29.7 ± 0.7	-11.6 ± 0.7
N#CC/C(F)=C1\C=NC1.S	43.5 ± 0.7	18.1 ± 0.7
N#CCC(F)(S)C1=CNC1	44.5 ± 0.7	2.2 ± 0.7
N#CC/C(F)=C/CNC=S	61.5 ± 0.7	-23.7 ± 0.7
FC1=C2CNC2SN[C]C1	61.9 ± 0.7	49.1 ± 0.7
N#CC[C@@H](F)[C@@]12CN[C@@H]1S2	62.9 ± 0.8	-3.9 ± 0.7